Easiest reactions found, calculated (gas phase, no zero-point energy; relative to separate molecules; ±2 kJ/mol)

product, barrier, reaction energy (kJ/mol)

# C=P.CC(=O)C1=CC1
CC1=C2CC2PCO1	30	-153  ([4+2] cycloaddition)
CC1=C2CC2CPO1	56	-218  ([4+2] cycloaddition)
CC(=O)[C@@]12C[C@@H]1CP2	92	-247  ([2+2] cycloaddition)
C=C(OPC)C1=CC1	92	-106  (addition)